Calculated reactions, lowest barriers found (gas phase, no zero-point energy; reactants and products apart; closed-shell steps only)

From CN(C)CC=S.O=C1CCPC1
→ CN(C)CCSOC1=CPCC1: reaction energy 4.8 ± 0.8 kcal/mol; barrier 38.1 ± 0.8 kcal/mol
From CC1C(S)=NN=C1CCO
→ CC1C(=S)NN=C1CCO: reaction energy -11.7 ± 0.7 kcal/mol; barrier 31.7 ± 0.7 kcal/mol
→ C=C1NN=C(S)C1C.C=O: reaction energy 28.5 ± 0.7 kcal/mol; barrier 38.5 ± 0.7 kcal/mol
→ CC1=C(CCO)N=NC1S: reaction energy 11.4 ± 0.7 kcal/mol; barrier 38.7 ± 0.7 kcal/mol
→ CC1(CCO)C=C(S)N=N1: reaction energy 11.0 ± 0.7 kcal/mol; barrier 48.2 ± 0.7 kcal/mol
→ CC/C(CCO)=N\N=C=S: reaction energy 10.3 ± 0.7 kcal/mol; barrier 78.6 ± 0.7 kcal/mol
→ C[C@H]1C(=S)N=N[C@H]1CCO: reaction energy 12.4 ± 0.7 kcal/mol; barrier 81.0 ± 0.7 kcal/mol
From CCC(S)(S)CCO
→ CCC(=S)CCO.S: reaction energy 12.9 ± 0.6 kcal/mol; barrier 39.8 ± 0.6 kcal/mol
→ C/C=C(\S)CCO.S: reaction energy 15.7 ± 0.6 kcal/mol; barrier 54.9 ± 0.6 kcal/mol
→ C/C=C(/S)CCO.S: reaction energy 16.9 ± 0.6 kcal/mol; barrier 61.5 ± 2.1 kcal/mol
→ CC/C(S)=C/CO.S: reaction energy 16.6 ± 0.6 kcal/mol; barrier 63.9 ± 2.1 kcal/mol
→ C=CC(S)(S)CC.O: reaction energy 11.4 ± 0.6 kcal/mol; barrier 70.0 ± 0.6 kcal/mol
→ CCC(=S)S.CCO: reaction energy 11.2 ± 0.6 kcal/mol; barrier 83.0 ± 2.1 kcal/mol
→ CCC(S)(CO)CS: reaction energy -3.0 ± 0.6 kcal/mol; barrier 87.1 ± 0.6 kcal/mol
→ CC(S)(CS)CCO: reaction energy -2.4 ± 0.6 kcal/mol; barrier 91.8 ± 0.6 kcal/mol
From C[C@H]1[C@H](N)CN1OC#CF
→ CC1=NCC1N.O=C=CF: reaction energy -54.7 ± 0.7 kcal/mol; barrier 14.6 ± 0.7 kcal/mol
→ CC1C=CN1OC#CF.N: reaction energy 22.5 ± 0.7 kcal/mol; barrier 69.6 ± 0.7 kcal/mol
From CC(=S)OCC=N
→ C=CNSC(C)=O: reaction energy -2.1 ± 0.5 kcal/mol; barrier 45.8 ± 0.5 kcal/mol
→ CC(=O)SCC=N: reaction energy -14.7 ± 0.5 kcal/mol; barrier 47.1 ± 0.5 kcal/mol
→ C=C=N.CC(=O)S: reaction energy 15.0 ± 0.5 kcal/mol; barrier 63.7 ± 0.5 kcal/mol
→ C=C1OCCNS1: reaction energy 12.7 ± 0.5 kcal/mol; barrier 67.5 ± 0.5 kcal/mol
→ CC1OC=CNS1: reaction energy 8.0 ± 0.5 kcal/mol; barrier 67.9 ± 0.5 kcal/mol
→ C[C]S.N=CC=O: reaction energy 68.9 ± 0.5 kcal/mol; barrier 81.8 ± 0.5 kcal/mol
→ C[C]S/N=C\CO: reaction energy 59.8 ± 0.5 kcal/mol; barrier 103.5 ± 2.1 kcal/mol
From C#C[C@H]1C=C(N=O)[C@H]1C
→ C#C/C=C/C(=C\C)N=O: reaction energy -12.6 ± 0.6 kcal/mol; barrier 31.5 ± 0.6 kcal/mol
→ C#C/C=C\C(=C\C)N=O: reaction energy -12.5 ± 0.6 kcal/mol; barrier 32.7 ± 2.1 kcal/mol
→ C[C@@H]1C2=NOC=C3[C@@H]2[C@H]31: reaction energy 30.8 ± 0.7 kcal/mol; barrier 51.2 ± 0.6 kcal/mol
→ C#CC1=C/C(=N/O)C1C: reaction energy -20.4 ± 0.6 kcal/mol; barrier 65.9 ± 0.6 kcal/mol
From C=CO[C@H](O)[C@@H](C)[SiH3]
→ CC([SiH3])C=O.CC=O: reaction energy 1.1 ± 0.6 kcal/mol; barrier 34.2 ± 0.6 kcal/mol
→ C/C([SiH3])=C\O.CC=O: reaction energy 6.8 ± 0.6 kcal/mol; barrier 47.0 ± 0.6 kcal/mol
→ C=CO.CC([SiH3])C=O: reaction energy 10.4 ± 0.6 kcal/mol; barrier 47.5 ± 0.6 kcal/mol
→ C=COC=O.CC[SiH3]: reaction energy 6.6 ± 0.6 kcal/mol; barrier 87.1 ± 0.6 kcal/mol
From CO[C@]12CN1CO[C@@H]2N
→ COC1(C=N)CN1CO: reaction energy 9.7 ± 0.6 kcal/mol; barrier 62.0 ± 0.6 kcal/mol
→ CN1COC(N)C(=O)C1: reaction energy -21.7 ± 0.7 kcal/mol; barrier 72.0 ± 0.6 kcal/mol